Calculated reactions, lowest barriers found (gas phase, no zero-point energy; reactants and products apart; ±0.03 eV)

{"reactant": "C#[N+][O-].CP(C)/C=C\\C=O", "reactions_ev": [{"product": "CP1(C)(/C=C\\C=O)C=NO1", "barrier": 0.43, "reaction_energy": -0.84, "type": "[3+1] cycloaddition"}, {"product": "C#N.CP(C)(=O)/C=C\\C=O", "barrier": 1.66, "reaction_energy": -3.64, "type": "substitution at oxygen"}]}